Computed reactions, easiest found (gas phase, no zero-point energy; products apart; from a machine-learned potential)

Reactant: CC1=C(N)[C@H]2C[C@@]12CO
Product: CC1=C(CO)CC=C1N
Barrier: 28.5 ± 2.1 kcal/mol
Reaction energy: -43.5 ± 0.6 kcal/mol

Reactant: CC1=C(N)[C@H]2C[C@@]12CO
Product: C=C1C(CO)=C(C)C1N
Barrier: 60.1 ± 0.6 kcal/mol
Reaction energy: -14.0 ± 0.6 kcal/mol

Reactant: CC1=C(N)[C@H]2C[C@@]12CO
Product: C[C@]12OC[C@]13C[C@@H]3[C@@H]2N
Barrier: 74.5 ± 0.8 kcal/mol
Reaction energy: 13.1 ± 0.6 kcal/mol

Reactant: C=CC1=CC(C)CO1
Product: C[C@H]1COC2=CC[C@@H]21
Barrier: 51.3 ± 0.3 kcal/mol
Reaction energy: 24.9 ± 0.3 kcal/mol

Reactant: C=CC1=CC(C)CO1
Product: C=CC(=O)C=C(C)C
Barrier: 66.5 ± 0.4 kcal/mol
Reaction energy: -2.6 ± 0.3 kcal/mol

Reactant: C=CC1=CC(C)CO1
Product: C=C[C-]1CC(C)C=[O+]1
Barrier: 67.3 ± 0.3 kcal/mol
Reaction energy: 41.2 ± 2.0 kcal/mol

Reactant: C=CC1=CC(C)CO1
Product: C=CC(=O)/C=C\CC
Barrier: 75.2 ± 0.3 kcal/mol
Reaction energy: 1.5 ± 0.3 kcal/mol

Reactant: C=CC1=CC(C)CO1
Product: C/C=C1\OC[C@H]2C[C@@H]12
Barrier: 89.4 ± 0.3 kcal/mol
Reaction energy: 7.1 ± 0.3 kcal/mol

Reactant: C=CC[C@H](N)P1C(=S)[C@H]1OC
Product: C=CC/C(N)=P/C(C=S)OC
Barrier: 33.0 ± 0.8 kcal/mol
Reaction energy: -20.0 ± 0.8 kcal/mol

Reactant: C=CC[C@H](N)P1C(=S)[C@H]1OC
Product: C=CCC(N)PC(=C=S)OC
Barrier: 50.4 ± 2.1 kcal/mol
Reaction energy: -3.2 ± 0.8 kcal/mol

Reactant: C=CC[C@H](N)P1C(=S)[C@H]1OC
Product: C=CCC(N)P1=CC=1S.C=O
Barrier: 52.3 ± 0.8 kcal/mol
Reaction energy: 13.5 ± 0.8 kcal/mol

Reactant: C=C1O[C@H](C)C[C@@]1(O)Br
Product: Br.C=C1OC(C)CC1=O
Barrier: 28.2 ± 0.7 kcal/mol
Reaction energy: 7.6 ± 0.7 kcal/mol

Reactant: C=C1O[C@H](C)C[C@@]1(O)Br
Product: C[C@@H]1CC(=O)[C@@](C)(Br)O1
Barrier: 40.9 ± 0.6 kcal/mol
Reaction energy: -15.0 ± 0.6 kcal/mol

Reactant: C=C1O[C@H](C)C[C@@]1(O)Br
Product: C=CCC(O)(Br)C(C)=O
Barrier: 57.3 ± 0.6 kcal/mol
Reaction energy: -1.5 ± 0.6 kcal/mol

Reactant: C=C1O[C@H](C)C[C@@]1(O)Br
Product: C=C(OC(C)C)C(=O)Br
Barrier: 86.9 ± 0.6 kcal/mol
Reaction energy: 3.8 ± 0.6 kcal/mol